Reactions found by calculation (gas phase, no zero-point energy; reactants and products apart; closed-shell steps only; from a machine-learned potential)

C1CC[CH:3]=[C:2](C[SH:1])C1 → C1CC[CH2:3][C:2]2(C1)C[S:1]2 (rearrangement): broken S1–H4; formed S1–C2, C3–H4; activation energy 2.31 ± 0.02 eV, reaction energy -0.18 ± 0.02 eV

C1CC[CH:3]=[C:2](C[SH:1])C1 → C1CC[C@H:3]2[S:1]C[C@@H:2]2C1 (rearrangement): broken S1–H4; formed S1–C3, C2–H4; activation energy 2.68 ± 0.09 eV, reaction energy 0.23 ± 0.02 eV

C1=C([CH2:2][SH:1])CCC[CH2:3]1 → C1=[CH:3]CCCC1=[CH2:2].[SH2:1] (loss of hydrogen sulfide): broken S1–C2, C3–H4; formed S1–H4; activation energy 2.96 ± 0.03 eV, reaction energy 0.76 ± 0.02 eV

C1=[C:3]([CH2:2][SH:1])CCCC1 → C1=[CH:3]CCCC1.[S:1]=[CH2:2] (fragmentation): broken S1–H4, C2–C3; formed C3–H4; activation energy 3.53 ± 0.02 eV, reaction energy 1.31 ± 0.02 eV

SC[C:1]1=C[CH2:2][CH2:3][CH2:4]C1 → SC[CH:1](C=[CH2:2])C[CH:4]=[CH2:3] (rearrangement): broken C2–C3, C4–H5; formed C1–H5; activation energy 3.90 ± 0.02 eV, reaction energy 1.07 ± 0.02 eV

C[C:4](SS)=[C:5]=O.FC1=[N:1][NH:2][O:3]1 → C[C:4]1(SS)[NH:2][N:1](C(F)=[O:3])[C:5]1=O (two become one): broken N2–O3; formed N1–C5, N2–C4; activation energy 0.39 ± 0.03 eV, reaction energy -3.71 ± 0.03 eV

C[C:3](SS)=[C:4]=O.F[C:1]1=N[NH:2]O1 → C[C@@:3](SS)([C@@:1]1(F)N=[N:2]O1)[CH:4]=O (addition): broken N2–H5; formed C1–C3, H5–C4; activation energy 1.50 ± 0.03 eV, reaction energy -1.35 ± 0.03 eV

C[C@@H]1O[NH:1][C@H:2]([NH2:3])[C@]1(C)Cl → C[C@@H]1O[N:1]=[CH:2][C@]1(C)Cl.[NH3:3] (loss of ammonia): broken N1–H4, C2–N3; formed N3–H4; activation energy 2.38 ± 0.03 eV, reaction energy 0.21 ± 0.03 eV

C[C@]1(Cl)[C@@H](N)N[O:3][C@H:2]1[CH3:1] → C[C@](Cl)([C@@H](N)N[OH:3])[CH:2]=[CH2:1] (rearrangement): broken C1–H4, C2–O3; formed O3–H4; activation energy 3.12 ± 0.03 eV, reaction energy 0.62 ± 0.03 eV

CC1(F)S[C:2]1=[CH2:1].FC1([OH:3])CCO1 → C[C@]1(F)S[C@:2]1([CH3:1])[O:3][C@]1(F)CCO1 (addition): broken O3–H4; formed C1–H4, C2–O3; activation energy 1.81 ± 0.04 eV, reaction energy -1.03 ± 0.04 eV

N#C[CH:1](O)C(N)=[NH:2] → N#C[C:1](O)=C(N)[NH2:2] ([1,3] hydrogen shift): broken C1–H3; formed N2–H3; activation energy 2.33 ± 0.02 eV, reaction energy -0.09 ± 0.02 eV

N=C(N)[CH:3]([C:2]#[N:1])[OH:4] → N=C(N)[CH:3]=[O:4].[NH+:1]#[C-:2] (fragmentation): broken C2–C3, O4–H5; formed N1–H5; activation energy 2.77 ± 0.02 eV, reaction energy 1.23 ± 0.02 eV

N=C(C(O)[C:2]#[N:1])[NH2:3] → N=C1C(O)[C:2](=[NH:1])[NH:3]1 (rearrangement): broken N3–H4; formed N1–H4, C2–N3; activation energy 3.05 ± 0.02 eV, reaction energy 0.55 ± 0.02 eV

C[C@@H]1C([OH:1])=[C:2]=C[C@H]2[C@H](C=O)[C@H]21 → C[C@@H]1C(=[O:1])[CH:2]=C[C@H]2[C@H](C=O)[C@H]21 ([1,3] hydrogen shift): broken O1–H3; formed C2–H3; activation energy 1.08 ± 0.02 eV, reaction energy -2.02 ± 0.02 eV

C[C@@H:1]1[C:2](O)=C=C[C@H:3]2[C@H](C=O)[C@@H:4]12 → C/[CH:1]=[CH:4]/C(C=O)/[CH:3]=C\C#[C:2]O (rearrangement): broken C1–C2, C3–C4; activation energy 1.65 ± 0.02 eV, reaction energy 0.28 ± 0.02 eV

C[C@H:1]1[C@@H]2[C@@H](C=O)[C@@H]2C=[C:3]=[C:2]1O → C[C@@:1]12[C@@H]3[C@@H](C=O)[C@@H]3C=[C:3]1[C@H:2]2O (rearrangement): broken C1–H4; formed C1–C3, C2–H4; activation energy 2.56 ± 0.02 eV, reaction energy 0.95 ± 0.02 eV

C[C@@H:1]1C(O)=C=C[C@H]2[C@H:2](C=[O:3])[C@H:4]21 → C[C:1]1=[CH:4]C(/[CH:2]=C/[OH:3])C=C=C1O (rearrangement): broken C1–H5, C2–C4; formed O3–H5; activation energy 3.04 ± 0.02 eV, reaction energy 0.37 ± 0.02 eV

C[C@@H]1C(O)=[C:1]=[CH:2][C@@H:3]2[C@H]1[C@H]2C=O → C[C@@H]1C(O)=[C:1]2[CH2:2][C@:3]23[C@H]1[C@H]3C=O (rearrangement): broken C3–H4; formed C1–C3, C2–H4; activation energy 3.77 ± 0.02 eV, reaction energy 1.07 ± 0.02 eV

C[C@@H:1]1C(O)=C=C[C@H]2[C@H:2](C=O)[C@H:3]21 → C[C:1]1=[CH:3]C([CH2:2]C=O)C=C=C1O (rearrangement): broken C1–H4, C2–C3; formed C2–H4; activation energy 3.78 ± 0.09 eV, reaction energy 0.04 ± 0.02 eV

C=CC(C)(Cl)[SH:1].CCC(Cl)=[C:2]=[O:3] → C=CC(C)(Cl)[S:1]/[C:2](=C(/Cl)CC)[OH:3] (addition): broken S1–H4; formed S1–C2, H4–O3; activation energy 1.18 ± 0.04 eV, reaction energy -1.14 ± 0.04 eV

CC(S)(Cl)[CH:2]=[CH2:1].C[CH2:3]C(Cl)=[C:4]=O → CC(S)(Cl)[CH2:2][CH2:1][C:4](=O)/C(Cl)=[CH:3]\C (addition): broken C3–H5; formed C1–C4, C2–H5; activation energy 1.29 ± 0.04 eV, reaction energy -1.63 ± 0.04 eV

CC(S)(Cl)[CH:2]=[CH2:1].C[CH2:3]C(Cl)=[C:4]=O → C[C@](S)(Cl)[C@H:2]([CH3:1])[C:4](=O)/C(Cl)=[CH:3]\C (addition): broken C3–H5; formed C1–H5, C2–C4; activation energy 1.54 ± 0.04 eV, reaction energy -1.55 ± 0.04 eV

CC(S)(Cl)[CH:2]=[CH2:1].C[CH2:3]C(Cl)=[C:4]=O → C[C@](S)(Cl)[C@@H:2]([CH3:1])[C:4](=O)/C(Cl)=[CH:3]\C (addition): broken C3–H5; formed C1–H5, C2–C4; activation energy 1.60 ± 0.04 eV, reaction energy -1.57 ± 0.04 eV

CO[C:1]1=C(C(CO)=[O:2])[SiH2:3]1 → CO/[CH:1]=C1\C(CO)=[O+:2][SiH-:3]1 (rearrangement): broken C1–Si3, Si3–H4; formed C1–H4, O2–Si3; activation energy 2.02 ± 0.03 eV, reaction energy 0.12 ± 0.03 eV

COC1=C(C(CO)=[O:1])[SiH2:2]1 → COC1=[SiH:2]C/1=C(/CO)[OH:1] ([1,5] hydrogen shift): broken Si2–H3; formed O1–H3; activation energy 2.62 ± 0.03 eV, reaction energy 1.41 ± 0.03 eV

CO[C:1]1=C([C:2](=O)[CH2:3][OH:4])[SiH2]1 → CO[CH:1]1[SiH2]C1=[C:2]=O.[CH2:3]=[O:4] (loss of formaldehyde): broken C2–C3, O4–H5; formed C1–H5; activation energy 2.68 ± 0.03 eV, reaction energy 1.18 ± 0.03 eV

OCC(C1=C([O:2][CH3:1])[SiH2]1)=[O:3] → OC/C(=C1\[SiH2]C1=[O:2])[O:3][CH3:1] ([1,5] shift of a group): broken C1–O2; formed C1–O3; activation energy 3.09 ± 0.03 eV, reaction energy 0.53 ± 0.03 eV

COC1=C([C:1](=O)[CH2:2][OH:3])[SiH2]1 → COC1=C([CH:1]=O)[SiH2]1.[CH2:2]=[O:3] (loss of formaldehyde): broken C1–C2, O3–H4; formed C1–H4; activation energy 4.63 ± 0.03 eV, reaction energy 1.21 ± 0.03 eV